Addition: 12 computed examples (electronic energies, gas phase; relative to the pair in contact; closed-shell steps only; machine-learned potential)

(barrier, reaction energy; kcal/mol)
N.[CH2-]C#CS(C)=O>>[CH2-]C([NH3+])=C=S(C)[O-]  53.5 ± 0.5  50.4 ± 2.1
C#CCC1CS1.[CH2-]C#N>>[CH-]=C(CC#N)CC1CS1  13.6 ± 0.6  -8.8 ± 0.6
CC#CC1CS1.[C-]#N>>C/C(C#N)=[C-]/C1CS1  16.2 ± 0.6  -6.7 ± 0.6
CC#[O+].OC1CS1>>CC(=[OH+])OC1CS1  30.1 ± 0.5  -17.4 ± 0.5
Fc1ccc(C2CS2)cc1.[C-]#N>>N#C[C@@H]1C=C([C@@H]2CS2)[CH-]C=C1F  33.8 ± 0.8  28.9 ± 0.9
[C-]#N.c1cc(C2CS2)ccn1>>N#CC1(C2CS2)C=C[N-]C=C1  27.3 ± 0.8  15.1 ± 0.8
C#CC1CS1.[C-]#N>>N#C/C=[C-]\C1CS1  16.2 ± 0.5  -8.9 ± 0.5
O=CC1CS1.[C-]#N>>N#C[C@@H]([O-])[C@@H]1CS1  5.0 ± 0.5  -1.5 ± 0.5
C=CC1CS1.[C-]#N>>[CH2-][C@@H](C#N)[C@H]1CS1  30.5 ± 0.5  21.6 ± 0.5
C1CS1.O=P([O-])(O)O>>[O-]P(O)(O)(O)C1CS1  55.9 ± 0.6  37.7 ± 0.6
C=C(C)C1CS1.[CH2-]C#N>>[CH2-][C@@](C)(CC#N)[C@H]1CS1  18.4 ± 0.6  8.4 ± 0.6
OB(O)C1CS1.[C-]#N>>N#C[B-](O)(O)C1CS1  12.5 ± 0.6  -3.1 ± 0.6